Isomers by computed energy, kcal/mol (electronic energies, gas phase; best shapes found; ±0.5 kcal/mol)

| isomer | energy |
|---|---|
| O=C1CC=C(Cl)C1 | 0 |
| C=CC(=C=O)CCl | 22 |
| O=C1CC=C1CCl | 22 |
| O[C@]12C[C@H]1/C2=C\Cl | 67 |
| OC1=CC=C1CCl | 71 |